Isomers by computed energy, kJ/mol (electronic energies, gas phase; best shapes found; from a machine-learned potential, ±3 kJ/mol)

isomer,energy
C[C@H]1SSC(=O)[C@@]1(Cl)N=O,0
C/C=C(\Cl)C(=O)SSN=O,14
C=CSSC(=O)/C(Cl)=N\O,27

---

isomer,energy
CN(C)C(Cl)CCC[O-],0
CN(C)[C-](Cl)CCCO,53
CN(C)C(Cl)CC[CH-]O,146

---

isomer,energy
N=CCC(=O)N=C=CCl,0
O=C1CCNN1C#CCl,97
O=C=CCNN=C=CCl,135
O=C1CCN=[N+]1/[C-]=C/Cl,146
OC1=CCNN1C#CCl,197

---

isomer,energy
CC#C[C@H]1S[C@@H]1OCS,0
CC#C/C=C(\S)OCS,1
C=C=C=CC(S)OCS,56

---

isomer,energy
CC(C=O)CC[SiH3],0
C=C(C)C([SiH3])CO,43
C[C@]1(CO)C[C@@H]1[SiH3],61

---

isomer,energy
CNc1cc(N)on1,0
CN/C(C#CN)=N/O,202
CNC(C#CN)N=O,304
CNC1C(=C=N)N1O,334

---

isomer,energy
[O-]CCCC(Cl)c1ccc(F)cc1,0
OCCC[C-](Cl)c1ccc(F)cc1,19
FC1=C[C@H]2OCCC[C@@H](Cl)C2=C[CH-]1,44
OC[CH-]CC(Cl)c1ccc(F)cc1,112
O[CH-]CCC(Cl)c1ccc(F)cc1,163

---

isomer,energy
CCC[C@H](Cl)[Si@H](Cl)C(=N)C#N,0
CCC[C@H](Cl)[Si@H](Cl)N[C]C#N,71
CCC[C@H](Cl)[Si@@]1(Cl)N[C]C1=N,121

---

isomer,energy
CCOCC[SiH](C)F,0
CCOCC(C)[SiH2]F,55
CCOCC(F)[SiH2]C,245

---

isomer,energy
CC(Br)N1C=NCC1,0
BrCCN1C=NCC1,29
C/C=N\C=N\C(C)Br,58
[C-]#[N+]CCNC(C)Br,85
CC(Br)N1C=[NH+][CH-]C1,189